Lowest calculated barriers found (gas phase, electronic energies; reactants and products apart; closed-shell steps only)

**C=C(NC)C1=CC1**
- C=CC1=C(NC)C1: barrier 1.89 ± 0.02 eV; ΔE = -0.06 ± 0.02 eV
- CNC1=C2CC2C1: barrier 2.55 ± 0.02 eV; ΔE = 1.02 ± 0.02 eV  (ring closure (ring of 4))
- C/N=C(/C)C1=CC1: barrier 2.74 ± 0.02 eV; ΔE = -0.08 ± 0.02 eV  ([1,3] hydrogen shift)
- CNC(C)=C1C=C1: barrier 2.78 ± 0.02 eV; ΔE = 0.60 ± 0.02 eV  ([1,5] hydrogen shift)
- C/C=C1/C/C1=N\C: barrier 2.89 ± 0.02 eV; ΔE = -0.18 ± 0.02 eV
**CN(C)COCCCO**
- C=CCOCN(C)C.O: barrier 3.08 ± 0.03 eV; ΔE = 0.54 ± 0.03 eV  (loss of water)
- C=NC.COCCCO: barrier 3.71 ± 0.09 eV; ΔE = 0.83 ± 0.03 eV
- C=O.CCOCN(C)C: barrier 4.07 ± 0.03 eV; ΔE = 0.83 ± 0.03 eV  (loss of formaldehyde)
**FC1=C=COCC1**
- C#CC(=C)F.C=O: barrier 1.74 ± 0.03 eV; ΔE = 0.45 ± 0.02 eV  (retro-[4+2] cycloaddition)
- C=C.O=CC#CF: barrier 2.10 ± 0.02 eV; ΔE = 1.13 ± 0.02 eV  (retro-[4+2] cycloaddition)
- C#CC(F)CC=O: barrier 2.34 ± 0.02 eV; ΔE = -0.75 ± 0.02 eV
- FC1C#CCCO1: barrier 3.02 ± 0.02 eV; ΔE = 0.54 ± 0.02 eV  ([1,3] shift of a group)
**C=CCOC.Cl**
- COCC(C)Cl: barrier 1.57 ± 0.02 eV; ΔE = -0.97 ± 0.02 eV  (addition)
- COCCCCl: barrier 1.80 ± 0.02 eV; ΔE = -0.91 ± 0.02 eV  (addition)
- C=CCCl.CO: barrier 1.98 ± 0.02 eV; ΔE = -0.10 ± 0.02 eV
- C=CCO.CCl: barrier 2.46 ± 0.02 eV; ΔE = -0.17 ± 0.02 eV
**COC(=O)COCc1ccc(C#N)cc1**
- COC1=COC[C@@H]2C=CC(C#N)=C[C@H]2O1: barrier 3.47 ± 0.05 eV; ΔE = 2.33 ± 0.05 eV
**CN(C)COCC(N)=O**
- CN(C)COCC(=N)O: barrier 2.06 ± 0.03 eV; ΔE = 0.52 ± 0.03 eV  ([1,3] hydrogen shift)
- NC(=O)CO.[CH]N(C)C: barrier 2.18 ± 0.03 eV; ΔE = 2.10 ± 0.03 eV
- CN(C)CO/C=C(\N)O: barrier 3.11 ± 0.03 eV; ΔE = 1.24 ± 0.03 eV  ([1,3] hydrogen shift)
- C=C(N)O.CN(C)C=O: barrier 3.11 ± 0.03 eV; ΔE = 0.43 ± 0.03 eV
- CC(N)=O.CN(C)C=O: barrier 4.07 ± 0.04 eV; ΔE = -0.59 ± 0.03 eV
- COCN(C)C.N=C=O: barrier 4.58 ± 0.03 eV; ΔE = 0.81 ± 0.03 eV  (loss of isocyanic acid)
**C=CC(=C)OC.COCBr**
- C/C=C(\CC(Br)OC)OC: barrier 2.46 ± 0.09 eV; ΔE = -1.11 ± 0.03 eV  (addition)
- CC/C(=C\COCBr)OC: barrier 3.53 ± 0.03 eV; ΔE = -1.00 ± 0.03 eV
**C=P.COCOC(F)(F)F**
- [CH2-][O+](COC(F)(F)F)PC: barrier 2.81 ± 0.03 eV; ΔE = 2.24 ± 0.03 eV  (addition)
- CPCOCOC(F)(F)F: barrier 2.91 ± 0.03 eV; ΔE = -1.21 ± 0.03 eV
- C=PC.OCOC(F)(F)F: barrier 3.49 ± 0.09 eV; ΔE = -0.68 ± 0.03 eV